Calculated reaction energies (gas phase, no zero-point energy; relative to separate molecules; products apart, ions in contact; closed-shell steps only; ±0.03 eV)

Reactions of Cl.O=S(=O)(Cl)CO
1. C=O.Cl.O=S(O)Cl; energy change +0.67 eV
2. O=S(O)Cl.OCCl; energy change +0.04 eV
3. O.O=S(=O)(Cl)CCl; energy change -0.04 eV


Reactions of C=CCS(=O)(=O)Cl.O=CO
1. CC(CS(=O)(=O)Cl)OC=O; energy change -0.68 eV
2. C=CCS1(=O)(Cl)OC(O)O1; energy change +1.78 eV


Reactions of CN(C)C.O=S(=O)(Cl)CC1CC1
1. C[NH+](C)C.O=S([O-])(Cl)=CC1CC1; energy change +0.85 eV